Calculated relative energies of isomers, kcal/mol (electronic energies, gas phase; best shapes found; ±0.7 kcal/mol)

CC1(Cl)NCC(=O)C=C1N  0
CC1(Cl)NCC(O)=CC1=N  11
CC1(Cl)NCC(O)=C=C1N  48

---

CCC(C)/C(O)=N/NC  0
CC/C(C)=C(\O)NNC  18
CC/C(C)=C(\[O-])[NH2+]NC  37